Computed reactions and their energies (gas phase, no zero-point energy; products apart; ±1.8 kJ/mol)

C[SiH2]N(C)CN

| product | reaction energy (kJ/mol) |
|---|---|
| C=NC.C[SiH2]N | 53 |
| CNCN[SiH2]C | -2 |
| C=N.CN[SiH2]C | 80 |
| C=NCN.C[SiH3] | 161 |
| CN[SiH](C)CN | -35 |